Calculated reaction energies (gas phase, no zero-point energy; products apart; closed-shell steps only; machine-learned potential, ±0.6 kcal/mol)

From C=C(C)C(F)C(=O)O
  CC(C)=CF.O=C=O   reaction energy -10.1 kcal/mol  (loss of carbon dioxide)
  C/C(=C/C(=O)O)CF   reaction energy -5.0 kcal/mol  ([1,3] shift of a group)
  C[C@@]1(F)C[C@H]1C(=O)O   reaction energy -0.1 kcal/mol
  C=C(C)CF.O=C=O   reaction energy -7.7 kcal/mol  (loss of carbon dioxide)
  C[C@@H]1COC(=O)[C@H]1F   reaction energy -5.7 kcal/mol
  C[C@@H]1COC(=O)[C@@H]1F   reaction energy -5.3 kcal/mol
  C=C1CO[C@@H](O)[C@@H]1F   reaction energy 18.5 kcal/mol
From CC/C=C/C(=S)Cl
  CCC1C=C(Cl)S1   reaction energy 7.1 kcal/mol  (ring closure (ring of 4))
  CCC=C=C=S.Cl   reaction energy 34.0 kcal/mol  (loss of hydrogen chloride)
  S/C(Cl)=C\C1CC1   reaction energy 17.0 kcal/mol
  C/C=C/C=C(\S)Cl   reaction energy 4.9 kcal/mol  ([1,5] hydrogen shift)
From CS/C(C)=C/CC1=CC1
  C=C/C=C\C=C(/C)SC   reaction energy -38.5 kcal/mol